Loss of formaldehyde, calculated reaction energy and barrier (gas phase, no zero-point energy; reactants and products apart; closed-shell steps only; from a machine-learned potential)

reaction energy, barrier in kcal/mol
CC/C(N)=N\F.OCc1ccno1>>C=O.CC/C(N)=N\F.c1cnoc1  +20.5 ± 0.9  66.7 ± 0.9
CC(NO)ON(C)CO>>C=O.CNOC(C)NO  +21.3 ± 0.6  86.4 ± 0.7
B[C@@H](C)[C@@H](OC)C(=C)F>>BC(C)/C=C(/C)F.C=O  +6.2 ± 0.6  51.3 ± 0.6
COOC1CCC1>>C=O.OC1CCC1  -43.8 ± 0.3  38.7 ± 2.0
COC(=S)C(=N)CN>>C=O.N=C(C=S)CN  +25.7 ± 0.6  82.2 ± 0.6
CCO/C=C/CO>>C=COCC.C=O  +19.5 ± 0.3  75.0 ± 2.0